Calculated reactions, lowest barriers found (gas phase, no zero-point energy; relative to separate molecules; machine-learned potential, ±0.6 kcal/mol)

reaction, barrier, reaction energy (kcal/mol)
C=C(Cl)N(C)S.CNS>>CNSC(C)(Cl)N(C)S,29.8,-27.5
C=C(Cl)N(C)S.CNS>>CNSCC(Cl)N(C)S,39.9,-29.1
C=C(Cl)N(C)S.CNS>>CN(S)C(C)(Cl)N(C)S,48.3,-22.7